Isomers, calculated energies in kcal/mol (gas phase, no zero-point energy; best shapes found)

isomer,energy
CC(=O)C1(C)CCCO1,0
C=C(C)C1(C)OCCO1,18 ± 1
C=COC(C)(O)C(=C)C,25 ± 1
CC(C)=C(C)OCC=O,26 ± 1
C=C(C)C(C)OCC=O,26 ± 1
C=C(C)C(=C)OCCO,29 ± 1

isomer,energy
CN(C=O)/C=C(/N)Cl,0
CO/C=N/CC(=N)Cl,10 ± 1
CO/C=N/C=C(/N)Cl,14 ± 1
COC/N=C\C(=N)Cl,24 ± 1
CO[C@H]1N=C[C@@]1(N)Cl,31 ± 1
CO/C=N/[C-]=C(/[NH3+])Cl,76 ± 1

isomer,energy
CB1SCOCN1C,0
CC1OCN(C)BS1,5 ± 1
CBN(C)COC=S,27 ± 1
CN(BCC=S)CO,31 ± 1

isomer,energy
CC([O-])C(C)(C)C,0
[CH2-]C(O)C(C)(C)C,25 ± 1
C[C-](O)C(C)(C)C,35 ± 2

isomer,energy
CC(C(=O)SCS)C1NN1,0
C/C(=C(/O)SCS)C1NN1,13 ± 1
CC(C1NN1)C1(O)SCS1,13 ± 1
C[C@H]1[C@H]2NN2[C@@]1(O)SCS,22 ± 1

isomer,energy
CC(=N)/C(C)=C(/O)CN,0
CC(=N\N)/C(C)=C(\C)O,17 ± 1
C=C(O)/C(C)=C(/C)NN,29 ± 1
C[C@H](NN)[C@]1(C)CC1=O,46 ± 1